Computed reactions, easiest found (gas phase, electronic energies; relative to separate molecules; products apart, ions in contact; ±0.7 kcal/mol)

C=C(C)/C(Cl)=C(/C)C(=N)S

| product | barrier (kcal/mol) | reaction energy (kcal/mol) |
|---|---|---|
| CC1=C(Cl)C(C)(C)NC1=S | 38 | -36 |
| CC1=C(Cl)C(C)(C)SC1=N | 43 | -30 |
| C=C1CC(N)(S)C(C)=C1Cl | 48 | -16 |
| C=C(C)/C(Cl)=C(/C)C#N.S | 51 | 4 |
| CC1=C(Cl)C(C)CSC1=N | 54 | -24 |

---

C[C@H]1CCO[C@@]1(N)O

| product | barrier (kcal/mol) | reaction energy (kcal/mol) |
|---|---|---|
| CC(CCO)C(N)=O | 32 | -8 |
| CC1CCOC1=O.N | 41 | -2 |
| CC1CCOC1=N.O | 47 | 8 |
| CC(CCO)C(=N)O | 52 | 5 |
| CC1=C(O)OCC1.N | 75 | 23 |

---

CC(=N)NS.N#CCCCl

| product | barrier (kcal/mol) | reaction energy (kcal/mol) |
|---|---|---|
| C/C(N)=[NH+]/S.C=CC#N.[Cl-] | 24 | -7 |
| C/C(=N/S)NC(=N)CCCl | 41 | -9 |
| CC(=N)N(S)C(=N)CCCl | 61 | -4 |